Calculated relative energies of isomers, kcal/mol (gas phase, electronic energies; best shapes found; ±0.6 kcal/mol)

CO[C@@]1(C)CCSC[C@H]1C  0.0
CO[C@@]1(C)CCSC[C@@H]1C  0.8
CC1(C)COC1(C)CCS  16.4
C=C(C)C(C)(CCS)OC  21.8

C=CC(=C=C=NC)CC  0.0
C=C/C(C#CNC)=C\C  0.7
C=CC(=C=CNC)C=C  1.1

C[SiH2]C(C=O)OC(=N)O  0.0
C[SiH2]C1CONC(=O)O1  26.0
C[SiH2]C1CON=C(O)O1  34.0
C=C(O/C(O)=N\O)[SiH2]C  44.5
C[SiH2]C(O)CON=C=O  48.1

O=C1C=CC([O-])(F)C(C(F)F)=C1  0.0
O=C1C=CC([O-])(F)C=C1C(F)F  1.6
O=C1C=CC([O-])=CC1(F)C(F)F  5.2
O=C1C(C(F)F)=CC([O-])=CC1F  6.0

NC1C=CC(F)=C1  0.0
N=CC1C=C(F)C1  18.3
N/C=C1\C=C(F)C1  20.7
N/C=C1/C=C(F)C1  20.8
N=C[C@@H]1C=C[C@H]1F  21.5
N[C@@H]1[C@@H]2C=C(F)[C@H]12  41.2

C/C(C#N)=C/CC(C)F  0.0
C=C/C(C)=C\N=C(/C)F  14.1
C=CC(C)=C=NC(C)F  28.6
CC1=C(/N=C(\C)F)C1C  47.6